Calculated reactions (gas phase, no zero-point energy; relative to the pair in contact; machine-learned potential, ±0.8 kcal/mol)

reactant: COc1ccc([CH2:1]C(=O)F)cc1.C[S-:2]
product: COc1ccc(/[CH:1]=C(/[O-])F)cc1.C[SH:2]
bonds: broken C1–H3; formed H3–S2
barrier: 7.2 kcal/mol

reactant: C[S-:2].C[Si](C)(C)[CH2:1]C(=O)F
product: C[SH:2].C[Si](C)(C)/[CH:1]=C(\[O-])F
bonds: broken C1–H3; formed H3–S2
barrier: 7.2 kcal/mol